Isomers, calculated energies in eV (gas phase, electronic energies; best shapes found)

isomer,energy
CC1=C2CC=C2CCC1,0.00
C=CC1=C=C(C)CCC1,1.10 ± 0.02
C/C=C1/C2=C(C)CCC21,1.83 ± 0.02

isomer,energy
C#C/C(SN=C=S)=C(\N)C=N,0.00
C=C=C(SN=C=S)C(=N)C=N,0.33 ± 0.03
C#CC(=S)C(N)(C=N)SC#N,0.50 ± 0.03
N=CC1(N)C2=C=CSC1=NS2,2.80 ± 0.03

isomer,energy
C=C(C)/C(C)=N/C(C)=O,0.00
C=C(C)C1COC(C)=N1,0.13 ± 0.03
C=C(C)C(=C)/N=C(/C)O,0.34 ± 0.03

isomer,energy
C=N/N=C\NO,0.00
C/N=N\C=N/O,0.40 ± 0.02
CN/N=C\N=O,0.51 ± 0.02
C/N=N\[C]NO,1.45 ± 0.02
C/N=N/[C]NO,1.45 ± 0.02

isomer,energy
Cc1cc(F)c(Cl)[nH]1,0.00
CC1=NC(Cl)C(F)=C1,0.40 ± 0.02
C=C1C=C(F)C(Cl)N1,0.49 ± 0.02

isomer,energy
COc1cccc(F)c1,0.00
C#C/C=C(\C=C\F)OC,2.77 ± 0.03
COC1=CC(F)C=C=C1,3.37 ± 0.03
COC1=CC#CC(F)C1,3.78 ± 0.03